[R]C(C)=O with ethanol (addition): calculated barriers against R (electronic energies, gas phase; relative to separate molecules; lowest routes found; ±2 kJ/mol)

R = propargyl: C#CCC(C)=O.CCO → C#CCC(C)(O)OCC

| R | barrier relative to R = H (kJ/mol) | reaction energy (kJ/mol) |
|---|---|---|
| cyano | 6 | -57 |
| H | 0 | -61 |
| acetamido | 53 | -24 |
| propargyl | 27 | -52 |
| phenoxy | 31 | -10 |
(R = H: 132 kJ/mol)